Retro-[4+2] cycloaddition: 6 computed examples (electronic energies, gas phase; products apart; closed-shell steps only; ±0.03 eV)

(reaction energy; eV)
CC1=NC(=O)C(F)NC1 → C=C(C)N=C=O.N=CF: +0.69
CN1NC=NCC1F → C/N=C\F.C=NC=N: +0.59
CCC1CCC=CN1C → C=C/C=N/C.C=CCC: +1.55
CC1N=CN=C=C1N → C#N.C/C=C(/N)C#N: -1.36
ClC1=C[C@H]2CO[C@@H]1O2 → C=O.Clc1ccoc1: +0.17
O=C1ON=CCN1CBr → C=CN=O.O=C=NCBr: +1.93